Easiest reactions found, calculated (gas phase, electronic energies; reactants and products apart; closed-shell steps only)

Start: N/C(=N/[C@H](Br)CF)[C@@H](N)O

| product | reaction energy (kJ/mol) | barrier (kJ/mol) |
|---|---|---|
| N.N/C(C=O)=N/C(Br)CF | 62 ± 3 | 155 ± 3 |
| N=C(N[C@H](Br)CF)[C@@H](N)O | -13 ± 3 | 191 ± 3 |
| N/C=C(N)/N=C(\Br)CF.O | 94 ± 3 | 267 ± 3 |
| C=C(Br)/N=C(/N)C(N)O.F | 44 ± 3 | 289 ± 3 |

* * *

Start: CC[C@]1(OC)O[C@@H]1C

| product | reaction energy (kJ/mol) | barrier (kJ/mol) |
|---|---|---|
| CCC(OC)C(C)=O | -72 ± 1 | 237 ± 1 |
| C/C=C(/OC)C(C)O | -29 ± 1 | 240 ± 1 |
| CCC(=O)C(C)OC | -75 ± 1 | 255 ± 1 |
| C=CC(O)(CC)OC | -38 ± 1 | 269 ± 1 |
| CCC(C)C(=O)OC | -159 ± 1 | 275 ± 8 |

* * *

Start: O=C1C(F)=C1F.S/C=C1/NP1

| product | reaction energy (kJ/mol) | barrier (kJ/mol) |
|---|---|---|
| O=C=C(F)/C(F)=C1/NPC1S | -248 ± 3 | 83 ± 4 |
| OC1=C(F)C1(F)S/C=C1/NP1 | -56 ± 3 | 110 ± 3 |
| OC1(C2(C=S)NP2)C(F)=C1F | -85 ± 3 | 111 ± 3 |
| O=C1[C@H](F)[C@@]1(F)[C@@]1(C=S)NP1 | -149 ± 3 | 113 ± 3 |
| O=C1[C@H](F)[C@@]1(F)S/C=C1/NP1 | -89 ± 3 | 167 ± 3 |

* * *

Start: CC(SN=O)=C1CSC1

| product | reaction energy (kJ/mol) | barrier (kJ/mol) |
|---|---|---|
| CC(=S)C1(N=O)CSC1 | 11 ± 3 | 67 ± 3 |
| CC(=S)C1=CSC1.N=O | 96 ± 3 | 179 ± 3 |
| C=C(CS)C(=C)SN=O | 15 ± 3 | 200 ± 9 |
| C=C1SNOC12CSC2 | -6 ± 3 | 248 ± 3 |

* * *

Start: C=CC/C=C(/C)C(C)N

| product | reaction energy (kJ/mol) | barrier (kJ/mol) |
|---|---|---|
| C/C(=C/C1CC1)C(C)N | 23 ± 3 | 285 ± 3 |
| C#C.C=C[C@H](C)[C@H](C)N | 165 ± 3 | 311 ± 3 |
| C=CCC[C@]1(C)N[C@H]1C | 36 ± 3 | 328 ± 3 |
| C/C=C/C=C(/C)C(C)N | -28 ± 3 | 329 ± 3 |
| CC1=CC[C@H](C)[C@@]1(C)N | -99 ± 3 | 339 ± 3 |

* * *

Start: C=CC#CCC(=C)/N=C(/N)O

| product | reaction energy (kJ/mol) | barrier (kJ/mol) |
|---|---|---|
| C=CC#CC/C(C)=N/C(N)=O | -58 ± 3 | 83 ± 3 |
| C=C=NC(N)(O)C(=C=C)C=C | 107 ± 3 | 252 ± 3 |

* * *

Start: C=C1CCC1P.C=NN(C)SN

| product | reaction energy (kJ/mol) | barrier (kJ/mol) |
|---|---|---|
| CN(NCCC1=C(P)CC1)SN | -79 ± 4 | 141 ± 4 |
| C=C1CCC1P.C=NN(C)[SH]=N | 154 ± 4 | 279 ± 4 |

* * *

Start: CC#CC(O)(CC)C(C)C

| product | reaction energy (kJ/mol) | barrier (kJ/mol) |
|---|---|---|
| C=CC.CC=C=C(O)CC | 106 ± 2 | 261 ± 2 |
| CC#C/C(=C\C)C(C)C.O | 43 ± 2 | 278 ± 2 |
| C=C=C=C(CC)C(C)C.O | 88 ± 2 | 298 ± 2 |
| C/C=C1/OC1(CC)C(C)C | 15 ± 2 | 318 ± 2 |
| C#CC.CCC(=O)C(C)C | 46 ± 2 | 320 ± 2 |
| C#CC.CCC(O)=C(C)C | 94 ± 2 | 359 ± 2 |
| CC#CC(=O)CC.CCC | 45 ± 2 | 368 ± 2 |
| CC.CC#CC(=O)C(C)C | 41 ± 2 | 370 ± 2 |